[2,3] sigmatropic shift, calculated (gas phase, electronic energies; ±3 kJ/mol)

(reaction energy; kJ/mol)
C=CC(OC/C=C/N)[N+](=O)[O-] → N/C=C/CO/C=C\CON=O: 11
C=CC(OC/C=C\Br)[N+](=O)[O-] → O=NOC/C=C\OC/C=C\Br: 9
C=CC(OC/C=C\N)[N+](=O)[O-] → N/C=C\CO/C=C\CON=O: 13
C=CCOC(C=C)[N+](=O)[O-] → C=CCO/C=C/CON=O: -1